Calculated start, saddle point and product (gas phase, electronic energies; from a machine-learned potential, ±3 kJ/mol)

CS(=O)(=O)CC(=O)CC=O → CS(=O)(=O)CC(=O)/C=C\O

Reactant (Å):
C 0.26 0.67 1.00
C -0.98 -0.08 1.45
O -1.49 0.20 2.51
C -1.57 -1.18 0.59
S 0.19 1.36 -0.66
C 1.78 0.95 -1.33
O -0.80 0.65 -1.42
O 0.10 2.78 -0.54
C -0.62 -2.03 -0.21
O 0.59 -2.01 -0.12
H 0.44 1.50 1.68
H 1.09 -0.03 1.01
H -2.15 -1.84 1.25
H -2.27 -0.73 -0.11
H 1.88 -0.13 -1.35
H 1.79 1.37 -2.33
H 2.55 1.42 -0.72
H -1.11 -2.71 -0.91

Transition state (Å), 149 kJ/mol above it:
C 0.23 0.53 1.11
C -1.18 -0.04 1.43
O -1.86 0.61 2.20
C -1.54 -1.28 0.82
S 0.31 1.30 -0.48
C 1.77 0.80 -1.31
O -0.85 0.76 -1.33
O 0.24 2.72 -0.41
C -0.71 -2.02 -0.03
O 0.35 -1.61 -0.58
H 0.43 1.35 1.80
H 0.99 -0.25 1.11
H -2.47 -1.72 1.14
H -1.09 -0.15 -1.04
H 1.76 -0.28 -1.40
H 1.74 1.31 -2.28
H 2.61 1.17 -0.72
H -1.04 -3.04 -0.25

Product (Å), at 7 kJ/mol:
C 0.38 0.20 0.80
C -1.03 -0.07 1.34
O -1.46 0.69 2.19
C -1.75 -1.28 0.96
S 0.33 1.24 -0.65
C 2.03 1.57 -0.97
O -0.16 0.42 -1.73
O -0.33 2.47 -0.35
C -1.51 -2.17 -0.02
O -0.63 -2.12 -1.03
H 0.92 0.76 1.57
H 0.91 -0.71 0.52
H -2.58 -1.51 1.62
H -0.43 -1.19 -1.28
H 2.56 0.64 -1.15
H 2.04 2.19 -1.87
H 2.45 2.12 -0.13
H -2.08 -3.09 -0.04

Changing bonds at start, saddle and product (Å; atoms numbered as listed): C4–H14 1.09, 2.22, 2.61; O10–H14 3.13, 2.10, 0.98